[R]C=CO with dimethylborane (addition): computed barriers against R (gas phase, no zero-point energy; relative to separate molecules; lowest routes found; ±0.6 kcal/mol)

R = ethynyl: C#C/C=C/O.CBC → C#CC(CO)B(C)C

barrier, kcal/mol
CBC.CP(C)/C=C/O → CB(C)C(CO)P(C)C: 2.8
CBC.O/C=C/CO → CB(C)C(CO)CO: 2.9
C#CC/C=C/O.CBC → C#CCC(CO)B(C)C: 3.0
CBC.CS/C=C/O → CSC(CO)B(C)C: 3.4
CBC.O/C=C/Cc1ccccc1 → CB(C)C(CO)Cc1ccccc1: 3.6
CBC.CO/C=C/O → COC(CO)B(C)C: 3.8
CBC.O/C=C/Cl → CB(C)C(Cl)CO: 3.8
CBC.O/C=C/C(F)(F)F → CB(C)C(CO)C(F)(F)F: 4.3
CBC.O/C=C/c1cccs1 → CB(C)C(CO)c1cccs1: 4.4
C#C/C=C/O.CBC → C#CC(CO)B(C)C: 4.5
CBC.NC(=O)/C=C/O → CB(C)C(CO)C(N)=O: 6.5